Retro-[4+2] cycloaddition, calculated (electronic energies, gas phase; products apart; closed-shell steps only; machine-learned potential)

barrier, reaction energy in eV
CC(=O)C1=C=COCN1O | C#C/C(=N/O)C(C)=O.C=O | 1.07 ± 0.03 | 0.03 ± 0.03
COC1(C)NOC=CO1 | COC(C)=N.O=CC=O | 1.23 ± 0.03 | -1.23 ± 0.03
C[C@H]1[C@@H](N)CC2=NN21 | C/C=C\N.C=C1N=N1 | 1.65 ± 0.03 | 1.05 ± 0.02
C1=C2CSCC12 | C=C1C=C1.C=S | 1.96 ± 0.02 | 1.70 ± 0.02
FC1CSCC=N1 | C=C/N=C/F.C=S | 2.26 ± 0.02 | 1.83 ± 0.02
FC1CSCC=N1 | C=C/N=C\F.C=S | 2.32 ± 0.02 | 1.80 ± 0.02
NBC1=NCNCC1 | C=N.C=NC(=C)BN | 2.45 ± 0.02 | 1.63 ± 0.02
CC(C)C1=CCN=CC1C | C#N.C=C/C(=C\C)C(C)C | 2.47 ± 0.03 | 1.09 ± 0.03
OC1=CCCCC1 | C=C.C=CC(=C)O | 3.01 ± 0.01 | 1.95 ± 0.01
NC[C@H]1CC=C(O)C[C@H]1O | C=CC(=C)O.NC/C=C\O | 3.10 ± 0.03 | 1.66 ± 0.03